Substituent effects on [R]C1=CC(=O)NC1=O with isoprene ([4+2] cycloaddition), computed (gas phase, electronic energies; relative to separate molecules; lowest routes found; from a machine-learned potential, ±0.9 kcal/mol)

R = formyl: C=CC(=C)C.O=CC1=CC(=O)NC1=O → CC1=CC[C@]2(C=O)C(=O)NC(=O)[C@@H]2C1

| R | barrier (kcal/mol) | reaction energy (kcal/mol) |
|---|---|---|
| silyl | 12.1 | -44.0 |
| formyl | 13.9 | -47.9 |
| oxiranyl | 15.0 | -45.8 |
| H | 16.1 | -44.9 |
| bromo | 16.9 | -46.1 |
| mercapto | 16.9 | -42.4 |
| chloro | 17.4 | -45.3 |